Computed activation energies (gas phase, electronic energies; machine-learned potential, ±0.6 kcal/mol)

reaction, barrier (kcal/mol)
CCC(C)(C)OC#CF >> CC=C(C)C.O=C=CF  31.2
CCC(C)(C)OC#CF >> C=C(C)CC.O=C=CF  31.4